Computed reactions, easiest found (electronic energies, gas phase; products in contact; from a machine-learned potential, ±0.2 kcal/mol)

{
  "reactant": "C=CC[OH2+]",
  "reactions_kcal_mol": [
    {
      "product": "C[CH+]CO",
      "barrier": 28.7,
      "reaction_energy": 10.7,
      "type": "[1,4] hydrogen shift"
    },
    {
      "product": "C=CC=[OH+].[H][H]",
      "barrier": 63.8,
      "reaction_energy": 16.1,
      "type": "loss of hydrogen"
    }
  ]
}